Addition, calculated barrier and reaction energy (electronic energies, gas phase; relative to separate molecules; closed-shell steps only; from a machine-learned potential)

(barrier, reaction energy; kJ/mol)
N#Cc1ccc(/C=C/O)cc1.O=[O+][O-]>>N#Cc1ccc(C(C=O)OOO)cc1  17 ± 9  -196 ± 5
CC1N=CSN1.O=C1[BH2-][OH+]C1>>C[C@@H]1NS[C@@H]([O+]2[BH2-]C(=O)C2)N1  72 ± 3  -40 ± 3
BO.O/C=C/CCO>>OBC(O)CCCO  76 ± 2  -118 ± 2
C=P(C)(C)C.O/C=C\CCl>>CP(C)(C)(C)C(Cl)/C=C\O  96 ± 3  -10 ± 3
N#CC/C=C/O.O=CO>>N=C(C/C=C/O)OC=O  96 ± 3  1 ± 3
C=CC=C.O/C=C\S>>C=CCCC(O)C=S  104 ± 2  -76 ± 2
C=CC=C.O/C=C/O>>C=C[C@@H](C)[C@@H](O)C=O  108 ± 1  -150 ± 1
C=CO.CS/C=C\O>>CS[C@@H](C=O)[C@H](C)O  122 ± 2  -115 ± 2
C=CO.O/C=C/CF>>O=CCC(CO)CF  146 ± 2  -121 ± 2
C=CO.O/C=C\CCl>>O=CC(CCl)CCO  155 ± 2  -117 ± 2
CC1C=C1C#N.CC1C=C1S>>CC1=C(S)[C@@H]1/N=C/C1=C[C@@H]1C  162 ± 3  -40 ± 3
Br.C#CC/C=C/O>>O/C=C/C/C=C/Br  172 ± 2  -130 ± 2
C=CO.Nc1ccccc1>>NC1=CC=CC(CC=O)C1  179 ± 3  0 ± 3
COc1ccc(/C=C\O)cc1.[SiH4]>>COC1=CC([SiH3])/C(=C\CO)C=C1  184 ± 4  15 ± 4
C#N.O/C=C/CF>>C=NC(O)/C=C\F  191 ± 2  -3 ± 2
CC(=O)O/C=C\O.F>>CC(=O)OC(F)CO  208 ± 2  -64 ± 2
O/C=C/CCO.P>>OCCC(P)CO  215 ± 2  -89 ± 2
BOC(=S)CF.NCCCl>>BOC(CF)SNCCCl  215 ± 3  -28 ± 3
O/C=C/C(F)(F)F.[SiH4]>>OCC([SiH3])C(F)(F)F  233 ± 2  -114 ± 2
O/C=C/c1ccccc1.O=CO>>O=CO[C@@H]1C=CC=C[C@H]1/C=C/O  238 ± 2  98 ± 2
CC(=O)N/C=C\O.O>>CC(=O)NC(O)CO  239 ± 2  -55 ± 2
CCO.O/C=C/CO>>CCOC(CO)CO  259 ± 1  -66 ± 1
COc1ccc(/C=C\O)cc1.P>>COC1=C[C@@H](P)[C@H](/C=C\O)C=C1  260 ± 9  50 ± 4
CCO.NC(=O)/C=C\O>>C[C@@H](O)[C@H](O)CC(N)=O  323 ± 3  -81 ± 3
C/C=C\O.CCO>>CC[C@@H](O)[C@H](C)O  383 ± 1  -110 ± 1